Isomers by computed energy, kcal/mol (electronic energies, gas phase; best shapes found; from a machine-learned potential)

| isomer | energy |
|---|---|
| S=C=CC1=NCOC1 | 0.0 |
| C=NC(C=O)C=C=S | 14.7 ± 0.6 |
| SC1=CC12COC=N2 | 23.7 ± 0.6 |
| [S-]/C=C/C1=NC[O+]=C1 | 25.4 ± 2.2 |
| SC1=CC2=NCOC12 | 27.4 ± 0.6 |

| isomer | energy |
|---|---|
| CCC(=O)/C(F)=C(/C)N | 0.0 |
| CCC(=O)C(F)C(C)=N | 5.7 ± 0.6 |
| CC/C(O)=C(\F)C(C)=N | 6.0 ± 0.6 |
| C/C=C(O)/C(F)=C(/C)N | 15.4 ± 0.6 |
| C=C(N)/C(F)=C(/O)CC | 18.3 ± 0.6 |

| isomer | energy |
|---|---|
| CNN[SiH]1C=C(F)CN1 | 0.0 |
| CNN[SiH]1CC(F)=CN1 | 3.3 ± 0.6 |
| CNN1[SiH2]C=C(F)C1N | 26.6 ± 0.6 |
| CNN[SiH2]/C=C(/F)C=N | 34.7 ± 0.6 |

| isomer | energy |
|---|---|
| C/C=C/C(C)C1=CC1=N | 0.0 |
| C/C=C\C(C)=C1C=C\1N | 2.5 ± 0.6 |
| CC1=C[C@@H](C)[C@@]12C=C2N | 7.0 ± 0.6 |
| C=C=CC(C)C1=C(N)C1 | 17.3 ± 0.6 |

| isomer | energy |
|---|---|
| O=CCC(Cl)=C=S | 0.0 |
| O=CCSC#CCl | 18.2 ± 0.5 |
| S=C=C(Cl)C1CO1 | 21.7 ± 0.5 |
| C=COC(Cl)=C=S | 23.5 ± 0.5 |
| ClC#CSC1CO1 | 41.4 ± 0.5 |

| isomer | energy |
|---|---|
| C/N=C/C=N\C(=N)N | 0.0 |
| C=NC/C=N\C(=N)N | 6.3 ± 0.6 |
| CN1CC=NC(N)=N1 | 8.6 ± 0.6 |
| CN1C=CN=C(N)N1 | 11.1 ± 0.6 |
| CN1CC=NC(=N)N1 | 16.4 ± 0.6 |
| CN(N)/C=C\N=C=N | 33.4 ± 0.6 |
| CN(CC=N)N=C=N | 37.5 ± 0.6 |

| isomer | energy |
|---|---|
| O=c1ccso1 | 0.0 |
| O=C=C(O)C=S | 22.7 ± 0.4 |
| O=CC(=O)C=S | 24.4 ± 0.5 |
| O=CC12[CH-][S+]1O2 | 42.1 ± 0.4 |
| S=CC1=COO1 | 98.7 ± 0.4 |

| isomer | energy |
|---|---|
| C[C@@H]1CP(C)S[C@H]1C | 0.0 |
| CCSP1CC(C)C1 | 19.1 ± 0.6 |
| C=CCP(C)SCC | 22.0 ± 0.6 |

| isomer | energy |
|---|---|
| CCOC(C)C1=NCC=C1 | 0.0 |
| C=C1/C(=N\C)[C@@H](C)O[C@H]1C | 6.1 ± 0.7 |
| C=C[C@@]1(N=C)CCO[C@@H]1C | 15.2 ± 0.7 |
| C=C=C(N=C)C(C)OCC | 41.9 ± 0.7 |

| isomer | energy |
|---|---|
| COC[S+](C)CO | 0.0 |
| COCOC[SH+]C | 7.1 ± 0.5 |
| COC[OH+]CSC | 17.3 ± 0.5 |